Calculated reactions (gas phase, no zero-point energy; relative to separate molecules; machine-learned potential, ±0.8 kcal/mol)

C1=C[CH:4]=C[CH2:3]1.N#CC[CH:1]=[C:2]=O>>N#CC[CH2:1][C:2](=O)[CH:4]1C=C[CH:3]=C1
broken C3–H5; formed C1–H5, C2–C4
barrier 29.0 kcal/mol

C1=C[CH:3]=[CH:4]C1.N#C[CH2:2]C=[C:1]=O>>N#C/[CH:2]=C\[C:1](=O)[CH:3]1C=CC[CH2:4]1
broken C2–H5; formed C1–C3, H5–C4
barrier 34.5 kcal/mol

C1=C[CH:3]=[CH:4]C1.O=C=C[CH2:1]C#[N:2]>>O=C=C[CH:1]=C=[N:2][CH:3]1C=CC[CH2:4]1
broken C1–H5; formed N2–C3, H5–C4
barrier 40.2 kcal/mol